Isomers by computed energy, kcal/mol (electronic energies, gas phase; best shapes found; ±0.6 kcal/mol)

isomer,energy
CC1=CC(F)/C1=N\N,0.0
C=C1CC(F)/C1=N/N,1.2
C[C@@H]1C[C@@H](F)C1=[N+]=[N-],2.0
CC1=C(N=N)C(F)C1,6.2
N=N[C@@]12C[C@@H]1C[C@@H]2F,11.4
C[C@@]12C[C@]1(F)/C2=N\N,34.9